Retro-[4+2] cycloaddition, calculated reaction energy and barrier (gas phase, electronic energies; products apart; closed-shell steps only; ±0.6 kcal/mol)

reaction energy, barrier in kcal/mol
- NC1(Br)C=CNCO1 → C=O.N=C/C=C(/N)Br: 30, 41
- CNC1=C(C)SC(C)CC1 → C=C(NC)C(C)=S.C=CC: 40, 55
- CC[C@H]1SC=C[C@@H](C)[C@@]1(C)F → C/C=C/C=S.CC/C=C(/C)F: 37, 56
- C=C1NCC(S)=CS1 → C=C(S)C=S.C=C=N: 36, 59
- CC1(CCl)C=CCN=N1 → C=C/C=C(/C)CCl.N#N: -41, 13
- CC1=CCCC(C)O1 → C=CC.C=CC(C)=O: 30, 54